[R]CC(=O)OC(C)=O with formic acid (addition): calculated barriers for 5 substituents R (gas phase, electronic energies; relative to separate molecules; lowest routes found; from a machine-learned potential)

R = methoxy: COCC(=O)OC(C)=O.O=CO → COCC(=O)OC(C)(O)OC=O

| R | barrier (kcal/mol) | reaction energy (kcal/mol) |
|---|---|---|
| ethyl | 11.8 ± 0.5 | -4.8 ± 0.5 |
| bromo | 12.6 ± 0.8 | -2.1 ± 0.8 |
| 2-thienyl | 12.9 ± 1.1 | -2.2 ± 1.1 |
| dimethylphosphino | 13.4 ± 0.9 | -2.9 ± 0.9 |
| methoxy | 14.1 ± 0.5 | -1.9 ± 0.5 |